Calculated reactions, lowest barriers found (gas phase, electronic energies; relative to separate molecules; products apart, ions in contact; closed-shell steps only)

product, barrier, reaction energy (kJ/mol)

**C=C=COC(F)(F)F.C=[N+](C)[O-]**
C=C1CN(C)OC1OC(F)(F)F	56 ± 4	-215 ± 4
C=C=CO[N+](=C)C.[O-]C(F)(F)F	207 ± 4	89 ± 4

**C#[N+][O-].C=C=CCCl**
C=C1C=NOC1CCl	55 ± 2	-254 ± 2
ClC/C=C1/C=NOC1	57 ± 2	-245 ± 2
ClC/C=C1\CC=NO1	59 ± 2	-255 ± 2
C#CC(CCl)[N+](=C)[O-]	173 ± 2	-70 ± 2

**CC(O)CC#N**
C=C=N.CC=O	223 ± 2	173 ± 2
C/C=C\C#N.O	270 ± 2	53 ± 2
C=C=N.C=CO	299 ± 2	212 ± 2
C=CCC#N.O	309 ± 2	70 ± 2
CC1CC(=N)O1	339 ± 2	55 ± 2
CC#N.CC=O	379 ± 2	56 ± 2
CC(O)C=C=N	393 ± 2	114 ± 2

**CCC(O)Cc1ccc(C)cc1**
C=C1C=CC(C)=CC1.CCC=O	257 ± 2	193 ± 2
CC.Cc1ccc(CC=O)cc1	379 ± 2	66 ± 2

**C=C=C[N+](=O)[O-].[SiH4]**
C=C/C=[N+](/[O-])O[SiH3]	101 ± 2	-243 ± 2
C=C([SiH3])/C=[N+](/[O-])O	160 ± 2	-152 ± 2
C=C=C[NH+]=O.[O-][SiH3]	203 ± 2	-54 ± 2

**C=C1O[C@@]23[C@@H]4N2[C@]143**
C=C=C=CN=C=O	97 ± 2	-417 ± 2
C=C=C1C2C(=O)N12	142 ± 2	-216 ± 2

**C=NN(C)C=S**
C#N.C/N=C/S	187 ± 2	-5 ± 2
C[N+]1=NCC1[S-]	218 ± 2	164 ± 2
C=NS/C=N/C	258 ± 2	5 ± 2
C=N/N=C/SC	290 ± 2	12 ± 2

**CC(=N)OCF.OC1COC1**
CC(N)(OCF)OC1COC1	167 ± 3	-51 ± 3